Computed reactions and barriers (gas phase, electronic energies)

C=C([O-:1])[NH:2]C(C)=O → C=C([OH:1])/[N:2]=C(/C)[O-] ([1,3] hydrogen shift): broken N2–H3; formed O1–H3; Ea = 28.5 ± 0.5 kcal/mol, ΔE = -2.9 ± 0.5 kcal/mol

C[C:3](=O)[NH:2]C([O-])=[CH2:1] → C[C:3](=O)[CH2:1]C([O-])=[NH:2] ([1,3] shift of a group): broken N2–C3; formed C1–C3; Ea = 30.6 ± 0.5 kcal/mol, ΔE = -3.1 ± 0.5 kcal/mol

C=C([O-])[NH:1]C(C)=[O:2] → C=C([O-])/[N:1]=C(\C)[OH:2] ([1,3] hydrogen shift): broken N1–H3; formed O2–H3; Ea = 43.0 ± 0.5 kcal/mol, ΔE = 18.1 ± 0.5 kcal/mol

CC(=O)[NH:2]C([O-])=[CH2:1] → C/C([O-])=[N:2]/C(=O)[CH3:1] ([1,3] hydrogen shift): broken N2–H3; formed C1–H3; Ea = 44.2 ± 0.5 kcal/mol, ΔE = -13.8 ± 0.5 kcal/mol

C=C([O-:1])[NH:2][C:3](C)=[O:4] → C=C1[O:1][C:3](C)([OH:4])[N-:2]1 (rearrangement): broken N2–H5; formed O1–C3, O4–H5; Ea = 60.0 ± 0.5 kcal/mol, ΔE = 36.7 ± 0.5 kcal/mol

C=C([O-])NC([CH3:1])=[O:2] → C=C([O-])NC(=[CH2:1])[OH:2] ([1,3] hydrogen shift): broken C1–H3; formed O2–H3; Ea = 66.3 ± 0.5 kcal/mol, ΔE = 12.8 ± 0.5 kcal/mol

C=[C:1]=C1NPNC(=N)/C1=C/[CH3:2] → C=[CH:1]C1=C(C=[CH2:2])C(=N)NPN1 ([1,5] hydrogen shift): broken C2–H3; formed C1–H3; Ea = 24.5 ± 0.8 kcal/mol, ΔE = -16.4 ± 0.8 kcal/mol

C=C=C1NP[NH:1]C(=[NH:2])/C1=C/C → C=C=C1NP[N:1]=C([NH2:2])/C1=C/C ([1,3] hydrogen shift): broken N1–H3; formed N2–H3; Ea = 46.8 ± 0.8 kcal/mol, ΔE = 2.1 ± 0.8 kcal/mol

C=C=C1/C(=C\C)C(=N)N[PH:2][NH:1]1 → C=C=C(/C(=C\C)C(=N)[NH+]=[PH:2])[NH-:1] (ring opening): broken N1–P2; Ea = 75.1 ± 2.2 kcal/mol, ΔE = 60.0 ± 2.1 kcal/mol